Computed reactant, transition state and product (electronic energies, gas phase; ±0.6 kcal/mol)

C=C(N)C(C)(O)C#N → CC(=N)C(C)(O)C#N ([1,3] hydrogen shift)

Start (Å)
C 1.80 0.46 -0.04
C 0.72 -0.30 -0.25
N 0.74 -1.56 -0.88
C -0.70 0.16 0.01
C -0.83 1.53 0.65
O -1.42 0.19 -1.21
C -1.33 -0.85 0.91
N -1.79 -1.67 1.59
H 2.78 0.08 -0.26
H 1.71 1.46 0.35
H 1.67 -1.87 -1.11
H 0.25 -2.27 -0.35
H -0.35 1.55 1.62
H -1.88 1.76 0.77
H -0.38 2.27 -0.01
H -1.08 -0.53 -1.75

Saddle point (Å), 68.0 kcal/mol above the start
C 1.86 0.35 -0.34
C 0.61 -0.34 -0.34
N 0.84 -1.53 -0.88
C -0.79 0.11 0.04
C -0.80 1.43 0.79
O -1.57 0.28 -1.12
C -1.37 -0.96 0.90
N -1.80 -1.82 1.54
H 2.54 -0.04 0.40
H 1.91 1.43 -0.47
H 2.02 -0.97 -1.05
H 0.28 -2.33 -0.57
H -0.23 1.36 1.71
H -1.83 1.71 1.01
H -0.35 2.19 0.15
H -1.42 -0.46 -1.71

Product (Å), -1.5 kcal/mol from the start
C 1.63 0.44 -0.90
C 0.66 -0.56 -0.36
N 0.98 -1.79 -0.31
C -0.69 0.01 0.10
C -0.51 1.03 1.22
O -1.33 0.70 -0.97
C -1.56 -1.09 0.57
N -2.23 -1.97 0.92
H 2.01 1.07 -0.10
H 1.16 1.09 -1.63
H 2.47 -0.09 -1.35
H 0.24 -2.36 0.08
H 0.03 0.58 2.05
H -1.49 1.36 1.56
H 0.03 1.88 0.84
H -1.51 0.07 -1.67

Changing bonds at start, saddle and product (Å; atoms numbered as listed): N3–H11 1.01, 1.32, 2.49; C1–H11 2.56, 1.51, 1.08